C#CCC with 6 partners: lowest calculated barriers found (electronic energies, gas phase; relative to separate molecules)

| partner | products | barrier (kJ/mol) | reaction energy (kJ/mol) |
|---|---|---|---|
| methylborane | CB/C=C/CC | -13 ± 2 | -213 ± 2 |
| imidazole | CCC1=C[C@@H]2N=C[C@H]1N2 | 134 ± 3 | -26 ± 3 |
| ethanol | C=C(CC)OCC | 201 ± 1 | -146 ± 1 |
| phosphine | C=C(P)CC | 201 ± 2 | -155 ± 2 |
| hydrogen sulfide | C=C(S)CC | 215 ± 2 | -141 ± 2 |
| water | C=C(O)CC | 224 ± 1 | -126 ± 1 |